Easiest reactions found, calculated (gas phase, no zero-point energy; products apart; closed-shell steps only)

**F[C@H]1O[C@@]12CC[C@H](Cl)C2**

| product | barrier (kcal/mol) | reaction energy (kcal/mol) |
|---|---|---|
| O[C@H](F)C1=CC[C@H](Cl)C1 | 53.1 ± 0.6 | -13.9 ± 0.6 |
| O=C(F)[C@@H]1CC[C@H](Cl)C1 | 57.4 ± 2.1 | -33.5 ± 0.6 |
| O[C@H](F)C1=C[C@@H](Cl)CC1 | 58.1 ± 0.6 | -14.0 ± 0.6 |

**B/C=N/C(C)=C\N[SiH3]**

| product | barrier (kcal/mol) | reaction energy (kcal/mol) |
|---|---|---|
| [BH3-]/C=[N+]1\[SiH2]NC=C1C | 5.0 ± 0.6 | -20.6 ± 0.6 |
| [BH2-]=C[NH+]1[SiH2]NC=C1C | 42.8 ± 0.6 | 3.5 ± 0.6 |
| B[C@H]1N=C(C)[C@H]1N[SiH3] | 50.8 ± 0.6 | 16.6 ± 0.6 |

**C=CCCSSCCC#N**

| product | barrier (kcal/mol) | reaction energy (kcal/mol) |
|---|---|---|
| C=CCC=S.N#CCCS | 69.8 ± 2.1 | 29.6 ± 0.7 |
| C=CC#N.C=CCCSS | 75.4 ± 0.8 | 26.2 ± 0.7 |
| C=CCCSSCC=C=N | 93.7 ± 0.7 | 26.5 ± 0.7 |